Lowest calculated barriers found (electronic energies, gas phase; products apart; closed-shell steps only; from a machine-learned potential)

# O=C1CCNC1CNOO

| product | barrier (kcal/mol) | reaction energy (kcal/mol) | kind |
|---|---|---|---|
| N=CC1NCCC1=O.OO | 52.7 ± 0.7 | -11.9 ± 0.7 |  |
| OONCC1NCC=C1O | 82.5 ± 0.7 | 14.9 ± 0.7 | [1,3] hydrogen shift |

# CN(C)N(C)C(C)(C#N)O[SiH3]

| product | barrier (kcal/mol) | reaction energy (kcal/mol) | kind |
|---|---|---|---|
| C/N=C(/C)O[SiH3].CN(C)C#N | 56.5 ± 0.8 | -8.1 ± 0.8 |  |
| C=NC.CNC(C)(C#N)O[SiH3] | 67.8 ± 2.2 | -4.8 ± 0.8 |  |
| CN(C)N(C)C1(C)C=N[SiH2]O1 | 75.5 ± 0.8 | -22.7 ± 0.8 |  |
| C.CN1[SiH2]OC(C)(C#N)N1C | 83.0 ± 0.8 | -19.3 ± 0.8 | loss of methane |

# C=N[C@@H]([C@H](C)O)P(C)C

| product | barrier (kcal/mol) | reaction energy (kcal/mol) | kind |
|---|---|---|---|
| C/N=C/P(C)C.CC=O | 48.5 ± 0.6 | 13.5 ± 0.6 | loss of acetaldehyde |
| C/N=C/P(C)C.C=CO | 56.5 ± 0.6 | 22.8 ± 0.6 |  |
| C=N/C(=C\C)P(C)C.O | 67.4 ± 0.6 | 11.9 ± 0.6 | loss of water |
| C=N/C=C/C.CP(C)O | 73.8 ± 0.7 | 3.1 ± 0.6 |  |
| C=NCP(C)C.CC=O | 88.8 ± 0.6 | 15.2 ± 0.6 | loss of acetaldehyde |